Computed activation energies (gas phase, no zero-point energy; closed-shell steps only)

# CO[C@@H]1OCC2=NC[C@H]21
- C=NC1=CC(OC)OC1: barrier 26 ± 1 kcal/mol  (ring opening)
- C=CC(OC)OCC#N: barrier 51 ± 1 kcal/mol
- CO/C=C1\CN=C1CO: barrier 79 ± 1 kcal/mol

# N=N[C@@H]1CN1[C@H](N)O
- N#N.NC(O)[NH+]1[CH-]C1: barrier 29 ± 1 kcal/mol  (loss of nitrogen)

# C[C@@H]1C[C@@H](O)CS1
- CC1C=CCS1.O: barrier 71 ± 1 kcal/mol  (loss of water)
- CC1CC=CS1.O: barrier 71 ± 1 kcal/mol  (loss of water)
- C=CCC(O)CS: barrier 74 ± 2 kcal/mol
- CCCC(O)C=S: barrier 76 ± 2 kcal/mol
- C/C=C/C(O)CS: barrier 78 ± 2 kcal/mol
- CC(C)SCC=O: barrier 88 ± 1 kcal/mol
- CSC(C)CC=O: barrier 89 ± 1 kcal/mol
- OC1CCCSC1: barrier 96 ± 1 kcal/mol
- C[C@H]1SCC[C@@H]1O: barrier 101 ± 1 kcal/mol

# COC(=O)C=S(C)(=O)[O-]
- CO.CS(=O)([O-])=C=C=O: barrier 52 ± 1 kcal/mol  (loss of methanol)
- C=S(=O)([O-])C=C=O.CO: barrier 53 ± 1 kcal/mol  (loss of methanol)
- CS1([O-])(O)=CC(=O)OC1: barrier 72 ± 1 kcal/mol
- CO/C=C(\[O-])S(C)(=O)=O: barrier 81 ± 1 kcal/mol
- [CH2-][OH+]C(=O)C=S(C)(=O)[O-]: barrier 88 ± 1 kcal/mol  ([1,2] hydrogen shift)
- CS(=O)(=O)/C=C(\O)C[O-]: barrier 97 ± 1 kcal/mol